Loss of methanethiol, calculated barrier and reaction energy (gas phase, electronic energies; products apart; closed-shell steps only; from a machine-learned potential)

(barrier, reaction energy; kcal/mol)
SCOCOCc1ccc(Cl)cc1>>CS.O=COCc1ccc(Cl)cc1  76.7 ± 0.9  -10.6 ± 0.9
CSC(=O)CC=N>>CS.O=C1CC=N1  78.1 ± 0.5  35.7 ± 0.5
CSC(C=O)/C=C/O>>CS.O=C/C=C/C=O  60.1 ± 0.6  12.8 ± 0.6
CSC(C)(S)CN>>CC(=S)CN.CS  39.6 ± 0.5  20.4 ± 0.5
CSC(=N)C(N)Br>>CS.N#CC(N)Br  64.1 ± 0.5  16.8 ± 0.5
CSC1(Cl)CCC=C1C>>CC1=C(Cl)CC=C1.CS  51.6 ± 0.7  20.6 ± 0.7
CSC(C)(S)CN>>C/C(S)=C\N.CS  67.0 ± 2.1  18.1 ± 0.5
CSC1(Cl)CCC=C1C>>CC1=CCC=C1Cl.CS  60.0 ± 2.1  20.6 ± 0.7
SCOCOCS>>CS.O=COCS  78.0 ± 0.5  -12.1 ± 0.5
C=C1CC(=C=N)C1(C)SC>>C=C1CC(=C=N)C1=C.CS  53.0 ± 2.1  22.7 ± 0.7